Lowest calculated barriers found (gas phase, no zero-point energy; reactants and products apart)

Reactions of C/N=C(\C)OCO

| product | barrier (kcal/mol) | reaction energy (kcal/mol) | kind |
|---|---|---|---|
| C=O.CNC(C)=O | 16.6 ± 0.5 | +4.4 ± 0.5 | loss of formaldehyde |
| C.C=O.CN=C=O | 88.9 ± 0.6 | +20.1 ± 0.5 |  |


Reactions of C=C=C=C(C(C)=N)P(C)O

| product | barrier (kcal/mol) | reaction energy (kcal/mol) | kind |
|---|---|---|---|
| CC#C/C(C(C)=N)=[P+](/C)[O-] | 48.0 ± 0.9 | -7.1 ± 0.7 | [1,6] hydrogen shift |
| C=C=C=CC(C)=N.CP=O | 64.8 ± 0.7 | +25.6 ± 0.7 |  |
| C.C=C=C=C(C#N)P(C)O | 102.5 ± 0.8 | +8.8 ± 0.7 | loss of methane |


Reactions of O=C1C=C(CO)C(=O)O1.Oc1ccccc1

| product | barrier (kcal/mol) | reaction energy (kcal/mol) | kind |
|---|---|---|---|
| O=C1OC(=O)[C@H](CO)[C@H]1[C@@H]1C=CC=CC1=O | 33.7 ± 0.7 | -5.6 ± 0.6 | addition |
| O=C(O)/C=C(/CO)C(=O)Oc1ccccc1 | 40.7 ± 0.6 | -6.9 ± 0.7 |  |


Reactions of CN1OC(=S)P1#[N+][O-].N=C=CN=O

| product | barrier (kcal/mol) | reaction energy (kcal/mol) | kind |
|---|---|---|---|
| CN1O[C@H](S[C@H](C#N)N=O)P1#[N+][O-] | 30.3 ± 2.2 | -19.8 ± 2.2 | addition |
| N=C(/C=N\O)CN1OC(=S)P1#[N+][O-] | 40.0 ± 2.2 | -42.0 ± 2.2 | addition |